Easiest reactions found, calculated (gas phase, electronic energies; reactants and products apart; closed-shell steps only)

# CCCN(O)N(N)OC
→ CCCN(O)N=N.CO: barrier 24.8 ± 0.6 kcal/mol, energy change -23.7 ± 0.6 kcal/mol  (loss of methanol)
→ CCCN([O-])N=[NH2+].CO: barrier 29.4 ± 0.7 kcal/mol, energy change -32.0 ± 0.7 kcal/mol  (loss of methanol)

* * *

# CC1(Br)CN2CON1C2
→ CC12CN(CO1)CN2Br: barrier 36.4 ± 0.6 kcal/mol, energy change -12.5 ± 0.6 kcal/mol
→ CC1=NOCN(CBr)C1: barrier 60.4 ± 0.7 kcal/mol, energy change -4.8 ± 0.6 kcal/mol
→ C=C(Br)CN1CNOC1: barrier 76.6 ± 0.6 kcal/mol, energy change 16.6 ± 0.6 kcal/mol
→ CN1CN2COC1(Br)C2: barrier 80.5 ± 0.6 kcal/mol, energy change -21.6 ± 0.6 kcal/mol

* * *

# C=C([C@@H](C)O)[C@@H](C=O)CC
→ CCC1COC/C1=C(\C)O: barrier 71.2 ± 0.4 kcal/mol, energy change -1.6 ± 0.4 kcal/mol
→ C.C=C(C=O)C(C=O)CC: barrier 89.6 ± 0.4 kcal/mol, energy change 12.1 ± 0.4 kcal/mol  (loss of methane)

* * *

# C#CC[C@@]12O[C@]1(C)[C@H]2O
→ C#CCC(=O)/C(C)=C\O: barrier 23.5 ± 0.4 kcal/mol, energy change -65.9 ± 0.4 kcal/mol
→ C#CC/C(=C/O)C(C)=O: barrier 38.9 ± 2.1 kcal/mol, energy change -68.0 ± 0.4 kcal/mol
→ C=C1C[C@@]23O[C@]2(C)[C@H]3O1: barrier 66.4 ± 0.4 kcal/mol, energy change -15.9 ± 0.5 kcal/mol
→ C#CC[C@@]12[OH+][C@]1(C)[C-]2O: barrier 68.2 ± 0.5 kcal/mol, energy change 67.6 ± 0.5 kcal/mol  (hydrogen shift)
→ C[C@]12O[C@]13CC=CO[C@@H]32: barrier 75.9 ± 0.4 kcal/mol, energy change -25.7 ± 0.4 kcal/mol

* * *

# O=C(C[SiH3])CCCO
→ C=C(CCCO)O[SiH3]: barrier 30.8 ± 0.6 kcal/mol, energy change -7.6 ± 0.6 kcal/mol  ([1,3] shift of a group)
→ OC1(C[SiH3])CCCO1: barrier 37.7 ± 0.6 kcal/mol, energy change -3.2 ± 0.6 kcal/mol
→ OCCC/C(O)=C/[SiH3]: barrier 61.8 ± 0.6 kcal/mol, energy change 9.9 ± 0.6 kcal/mol  ([1,3] hydrogen shift)
→ C=C(O)C[SiH3].C=CO: barrier 68.4 ± 0.6 kcal/mol, energy change 32.8 ± 0.6 kcal/mol
→ OCC/C=C(/O)C[SiH3]: barrier 70.5 ± 0.6 kcal/mol, energy change 13.0 ± 0.6 kcal/mol  ([1,3] hydrogen shift)
→ C[SiH3].O=C1CCCO1: barrier 71.2 ± 0.6 kcal/mol, energy change -3.6 ± 0.6 kcal/mol

* * *

# COC(=N)/C(C#N)=C\N
→ CO/C(N)=C(\C#N)C=N: barrier 10.2 ± 0.6 kcal/mol, energy change 6.0 ± 0.6 kcal/mol  ([1,5] hydrogen shift)
→ CO.N#CC(=C=N)C=N: barrier 49.4 ± 0.6 kcal/mol, energy change 46.4 ± 0.6 kcal/mol  (loss of methanol)
→ COC#N.N=C=C=CN: barrier 80.0 ± 0.6 kcal/mol, energy change 72.4 ± 0.6 kcal/mol
→ C=O.N#CC(=C=N)CN: barrier 82.1 ± 0.6 kcal/mol, energy change 46.5 ± 0.6 kcal/mol  (loss of formaldehyde)

* * *

# CC(N)CN=O.CC1CSC1=N
→ C[C@H](CSN=O)C(=N)C[C@@H](C)N: barrier 69.9 ± 0.9 kcal/mol, energy change -20.9 ± 0.8 kcal/mol
→ CCCSC(=N)NC(C)CN=O: barrier 76.3 ± 0.8 kcal/mol, energy change -20.8 ± 0.8 kcal/mol

* * *

# N#CCC(=O)CC(F)(F)F
→ N#C/C=C(/O)CC(F)(F)F: barrier 62.6 ± 0.7 kcal/mol, energy change 3.7 ± 0.7 kcal/mol  ([1,3] hydrogen shift)
→ N#CC/C(O)=C\C(F)(F)F: barrier 67.0 ± 0.7 kcal/mol, energy change 10.6 ± 0.7 kcal/mol  ([1,3] hydrogen shift)
→ N#CC/C(O)=C/C(F)(F)F: barrier 69.9 ± 0.7 kcal/mol, energy change 8.1 ± 0.7 kcal/mol  ([1,3] hydrogen shift)
→ F.N#CCC(=O)C=C(F)F: barrier 70.3 ± 0.7 kcal/mol, energy change 28.0 ± 0.7 kcal/mol  (loss of hydrogen fluoride)
→ C=C=N.O=C=CC(F)(F)F: barrier 76.3 ± 0.7 kcal/mol, energy change 51.7 ± 0.7 kcal/mol
→ N=C=CC(=O)CC(F)(F)F: barrier 81.7 ± 0.7 kcal/mol, energy change 17.5 ± 0.7 kcal/mol
→ CC#N.O=C=CC(F)(F)F: barrier 90.9 ± 0.7 kcal/mol, energy change 23.8 ± 0.7 kcal/mol
→ CC(F)(F)F.N#CC=C=O: barrier 92.6 ± 0.7 kcal/mol, energy change 20.9 ± 0.7 kcal/mol